Easiest calculated reactions found for C=CCC1C=CCC1, by partner (electronic energies, gas phase; relative to separate molecules; from a machine-learned potential, ±0.6 kcal/mol)

- methyl vinyl ether → C=CC[C@H]1CC=C[C@@H]1[C@@H](C)OC (barrier 38.9 kcal/mol, reaction energy -23.4 kcal/mol)
- phosphine → C=CC[C@H]1CC[C@@H](P)C1 (barrier 45.4 kcal/mol, reaction energy -22.7 kcal/mol)
- hydrogen fluoride → C=CC[C@H]1CCC[C@H]1F (barrier 41.9 kcal/mol, reaction energy -13.9 kcal/mol)
- hydrogen sulfide → C=CC[C@H]1CC[C@@H](S)C1 (barrier 43.9 kcal/mol, reaction energy -19.3 kcal/mol)
- ozone → C1=C[C@H](C[C@@H]2COOO2)CC1 (barrier 2.9 kcal/mol, reaction energy -56.9 kcal/mol)
- furan → C1=C[C@H](C[C@@H]2C[C@H]3C=C[C@@H]2O3)CC1 (barrier 27.1 kcal/mol, reaction energy -12.6 kcal/mol)